Calculated reactions, lowest barriers found (electronic energies, gas phase; products apart; closed-shell steps only; ±0.7 kcal/mol)

CC(=O)/N=C/OC(C)=O

| product | barrier (kcal/mol) | reaction energy (kcal/mol) |
|---|---|---|
| CC(=O)N(C=O)C(C)=O | 18.1 | -13.9 |
| C=C=O.CC(=O)NC=O | 33.6 | +11.5 |

* * *

CCCC(=O)/N=C/CC#N

| product | barrier (kcal/mol) | reaction energy (kcal/mol) |
|---|---|---|
| CCCC(=O)N/C=C/C#N | 60.1 | -11.5 |
| CCCC(=O)N/C=C\C#N | 62.0 | -14.4 |
| CC/C=C([O-])/[NH+]=C/CC#N | 62.1 | +30.0 |
| CCC1O/C1=N/CCC#N | 67.9 | +29.2 |

* * *

O=C(CO)/N=C\Br

| product | barrier (kcal/mol) | reaction energy (kcal/mol) |
|---|---|---|
| Br.O=C1COC=N1 | 30.8 | -2.1 |
| Br.[C-]#[N+]C(=O)CO | 41.6 | +25.9 |
| C=O.O=C=NCBr | 52.9 | +11.2 |
| O=C/C(O)=N\CBr | 57.0 | +4.5 |
| O/C=C(O)\N=C/Br | 70.7 | +12.8 |

* * *

C/C=N/C(=O)CN

| product | barrier (kcal/mol) | reaction energy (kcal/mol) |
|---|---|---|
| C=N.CCN=C=O | 51.7 | +12.9 |
| C/C=[NH+]/C([O-])=C/N | 56.3 | +23.3 |
| C/C=N/C1(O)CN1 | 63.2 | +23.6 |
| C/C=N/C(O)=C\N | 66.6 | +11.0 |
| C=CNC(=O)CN | 67.1 | -7.9 |

* * *

C=C(C)/C=N\C(=O)CCCl

| product | barrier (kcal/mol) | reaction energy (kcal/mol) |
|---|---|---|
| CC1=CC1/N=C(\O)CCCl | 62.7 | +38.6 |
| C=C(C)/C=[NH+]\C([O-])=C/CCl | 70.3 | +32.0 |
| C[C@H]1C=NC(=O)[C@H](CCl)C1 | 93.4 | -15.0 |

* * *

CC(=O)C/C=N/C(=O)CC1CCC1

| product | barrier (kcal/mol) | reaction energy (kcal/mol) |
|---|---|---|
| CC(=O)CC/N=C1/OC1C1CCC1 | 69.9 | +32.5 |

* * *

O=C(CCCO)/N=C\[SiH3]

| product | barrier (kcal/mol) | reaction energy (kcal/mol) |
|---|---|---|
| OCCC1O/C1=N/C[SiH3] | 70.6 | +32.5 |

* * *

C=NC(=O)Cc1ccc(Cl)cc1

| product | barrier (kcal/mol) | reaction energy (kcal/mol) |
|---|---|---|
| C=C1C=CC(Cl)=CC1CN=C=O | 37.1 | +14.1 |
| C=N/C(O)=C/c1ccc(Cl)cc1 | 74.3 | +9.5 |
| C#N.O=CCc1ccc(Cl)cc1 | 77.5 | +13.7 |
| ClC1=CC=C2CC3=NC[C@H]1[C@H]2O3 | 86.7 | +54.0 |
| C=NC(=O)/C=C1\C=CC(Cl)=CC1 | 90.3 | +28.5 |
| C/N=C1/Cc2ccc(Cl)cc2O1 | 92.7 | -4.9 |